Calculated reaction energies (gas phase, no zero-point energy; products apart; closed-shell steps only; ±2 kJ/mol)

reactant: CN[C@H]1C[C@H](C)C1=O
product: C/[NH+]=C1/C[C@H](C)[C@H]1[O-]
reaction energy: +153 kJ/mol

reactant: CN[C@H]1C[C@H](C)C1=O
product: C/N=C/C(=O)C(C)C
reaction energy: -46 kJ/mol

reactant: CN[C@H]1C[C@H](C)C1=O
product: C=CNC.CC=C=O
reaction energy: +90 kJ/mol

reactant: CN[C@H]1C[C@H](C)C1=O
product: CC1C=CC1=O.CN
reaction energy: +87 kJ/mol

reactant: CN[C@H]1C[C@H](C)C1=O
product: CNC1=C(O)C(C)C1
reaction energy: +44 kJ/mol

reactant: CN[C@H]1C[C@H](C)C1=O
product: CN[C@H]1C[C@@]1(C)C=O
reaction energy: +16 kJ/mol

reactant: CN[C@H]1C[C@H](C)C1=O
product: CNC1CC(C)=C1O
reaction energy: +50 kJ/mol

reactant: C=C1CNOSN1C(N)CC
product: CC1=NSONC1.CCC=N
reaction energy: +26 kJ/mol

reactant: C=C1CNOSN1C(N)CC
product: C/C=C/N.CC1=NSONC1
reaction energy: +35 kJ/mol

reactant: C=C1CNOSN1C(N)CC
product: C=C1CNOSN1.CCC=N
reaction energy: +82 kJ/mol

reactant: N[C@H]1COC[C@@H]1[SiH3]
product: N.[SiH3]C1=CCOC1
reaction energy: +50 kJ/mol

reactant: N[C@H]1COC[C@@H]1[SiH3]
product: C=C([SiH3])C(N)CO
reaction energy: +23 kJ/mol

reactant: N[C@H]1COC[C@@H]1[SiH3]
product: N.[SiH3]C1C=COC1
reaction energy: +51 kJ/mol

reactant: N[C@H]1COC[C@@H]1[SiH3]
product: C=C(N)C([SiH3])CO
reaction energy: +8 kJ/mol

reactant: N[C@H]1COC[C@@H]1[SiH3]
product: C[C@H](N)[C@@H]([SiH3])C=O
reaction energy: -29 kJ/mol

reactant: N[C@H]1COC[C@@H]1[SiH3]
product: N=CCOCC[SiH3]
reaction energy: +47 kJ/mol

reactant: N[C@H]1COC[C@@H]1[SiH3]
product: COCC([SiH3])C=N
reaction energy: +49 kJ/mol

reactant: O=C1SC23C=[NH+]S[B-]12C3
product: N=CC(=S)C[B-](=S)C#[O+]
reaction energy: -91 kJ/mol

reactant: O=C1SC23C=[NH+]S[B-]12C3
product: OC1=[S+]C23C=NS[B-]12C3
reaction energy: +41 kJ/mol